Easiest reactions found, calculated (gas phase, electronic energies; closed-shell steps only; ±4 kJ/mol)

reactant: Clc1ccc(CO[SiH2]c2cccs2)cc1
product: ClC1=C[C@H]2C(=CC1)CO[Si@H]2c1cccs1
barrier: 272 kJ/mol
reaction energy: 34 kJ/mol

reactant: Clc1ccc(CO[SiH2]c2cccs2)cc1
product: ClC1=CCC2=C[C@H]1[Si@@H](c1cccs1)OC2
barrier: 302 kJ/mol
reaction energy: 191 kJ/mol

* * *

reactant: C[C@H](N=O)N1[C@@H]2[C@@H]1N2C
product: C/N=C/C=N/C(C)N=O
barrier: 38 kJ/mol
reaction energy: -267 kJ/mol